Calculated reaction energies (gas phase, no zero-point energy; relative to separate molecules; ±2 kJ/mol)

Reactant: C/C=C/N.C=[N+](C)[O-]
Product: C[C@@H]1CN(C)O[C@H]1N
Reaction energy: -148 kJ/mol

Reactant: C/C=C/N.C=[N+](C)[O-]
Product: C/C=C/NCN(C)O
Reaction energy: -74 kJ/mol

Reactant: C/C=C/N.C=[N+](C)[O-]
Product: CC(C=N)[N+](C)(C)[O-]
Reaction energy: -20 kJ/mol

Reactant: C/C=C/N.C=[N+](C)[O-]
Product: CN(O)CC/C=C/N
Reaction energy: -83 kJ/mol